Calculated reaction path (gas phase, electronic energies; ±0.6 kcal/mol)

CC1NCC(=O)ON1 → CC(=N)NCC(=O)O

Reactant (Å):
C -1.697 0.216 1.205
C -0.299 -0.178 0.774
N 0.475 0.969 0.293
C 0.893 0.829 -1.103
C 1.548 -0.515 -1.338
O 2.587 -0.723 -1.894
O 0.886 -1.543 -0.736
N -0.438 -1.104 -0.348
H -2.273 -0.657 1.516
H -1.636 0.905 2.044
H -2.209 0.711 0.383
H 0.236 -0.649 1.607
H 1.301 1.076 0.862
H 1.616 1.601 -1.343
H 0.034 0.938 -1.762
H -0.851 -1.972 -0.027

Transition state (Å), 56.0 kcal/mol above it:
C -0.997 -0.035 1.795
C -0.401 -0.117 0.396
N -0.022 1.128 -0.200
C 0.765 0.902 -1.448
C 1.217 -0.545 -1.311
O 1.944 -0.826 -0.316
O 0.449 -1.410 -1.830
N -1.069 -0.911 -0.511
H -1.125 -1.033 2.210
H -0.325 0.524 2.442
H -1.959 0.469 1.757
H 0.659 -0.681 0.564
H 0.538 1.646 0.464
H 1.587 1.610 -1.478
H 0.124 1.011 -2.316
H -1.214 -1.830 -0.086

Product (Å), at -45.7 kcal/mol:
C -1.236 0.398 1.911
C -0.786 -0.086 0.561
N 0.274 0.632 0.024
C 0.601 0.461 -1.377
C 1.602 -0.658 -1.645
O 2.168 -1.200 -0.559
O 1.889 -0.997 -2.756
N -1.241 -1.078 -0.095
H -1.976 -0.276 2.329
H -0.391 0.464 2.595
H -1.678 1.392 1.826
H 1.760 -0.776 0.209
H 0.403 1.554 0.401
H 1.051 1.378 -1.751
H -0.287 0.238 -1.965
H -1.980 -1.540 0.423

Changing bonds at start, saddle and product (Å; atoms numbered as listed): C2-H12 1.10, 1.21, 2.66; O7-N8 1.45, 2.07, 4.11; O6-H12 4.22, 1.57, 0.97